Lowest calculated barriers found (electronic energies, gas phase; relative to separate molecules; ±0.8 kcal/mol)

{
 "reactant": "FCOC1=CN1.NC([SiH3])=C=S",
 "reactions_kcal_mol": [
  {
   "product": "FCO[C@]12N[C@H]1C([S-])=C([SiH3])[NH2+]2",
   "barrier": 17.1,
   "reaction_energy": -63.9,
   "type": "[3+2] cycloaddition"
  }
 ]
}